Calculated relative energies of isomers, eV (gas phase, electronic energies; best shapes found; ±0.03 eV)

isomer,energy
C/C=C1\CCC(NC)C1,0.00
C/C=C(/C)CC/C=N\C,0.52
C=C(CC)C/C=C/NC,0.55
C=C(CC)CC/C=N\C,0.58